Calculated reactions, lowest barriers found (gas phase, electronic energies; products apart; closed-shell steps only; from a machine-learned potential)

Reactions of BN(CC)NC
  BNCC.C=N   Ea = 93.1 ± 0.5 kcal/mol, energy change -4.0 ± 0.4 kcal/mol

Reactions of CNCC(C)CCO
  C=CC(C)CNC.O   Ea = 69.6 ± 0.6 kcal/mol, energy change 11.2 ± 0.6 kcal/mol  (loss of water)
  C=C(C)CCO.CN   Ea = 72.2 ± 0.6 kcal/mol, energy change 14.1 ± 0.6 kcal/mol  (loss of methylamine)
  C=O.CNCC(C)C   Ea = 91.7 ± 0.6 kcal/mol, energy change 17.2 ± 0.6 kcal/mol  (loss of formaldehyde)
  C=NC.CCCCO   Ea = 104.8 ± 0.6 kcal/mol, energy change 18.3 ± 0.6 kcal/mol

Reactions of C/C(N)=C/OCC(C)C
  C=C(C)C.CC(N)C=O   Ea = 48.6 ± 0.7 kcal/mol, energy change 10.1 ± 0.6 kcal/mol
  C/C(N)=C/O.C=C(C)C   Ea = 69.5 ± 0.6 kcal/mol, energy change 13.7 ± 0.6 kcal/mol
  C=C([NH3+])[CH-]OCC(C)C   Ea = 79.0 ± 0.6 kcal/mol, energy change 65.7 ± 0.6 kcal/mol  ([1,3] hydrogen shift)
  CCC(C)O/C=C(/C)N   Ea = 95.2 ± 0.6 kcal/mol, energy change -1.6 ± 0.6 kcal/mol
  C[C@H]1CO[C@H]([C@H](C)N)C1   Ea = 97.6 ± 0.7 kcal/mol, energy change -12.0 ± 0.6 kcal/mol

Reactions of C=C(N)OC1=CC1
  C=C=CCC(N)=O   Ea = 38.9 ± 0.5 kcal/mol, energy change -54.0 ± 0.5 kcal/mol
  C#CCCC(N)=O   Ea = 40.4 ± 0.5 kcal/mol, energy change -54.3 ± 0.5 kcal/mol
  C=C=N.O=C1CC1   Ea = 46.0 ± 0.5 kcal/mol, energy change 0.5 ± 0.5 kcal/mol
  C=C=N.OC1=CC1   Ea = 60.2 ± 0.5 kcal/mol, energy change 22.8 ± 0.5 kcal/mol
  CC1(N)OC12C=C2   Ea = 71.4 ± 0.5 kcal/mol, energy change 2.1 ± 0.5 kcal/mol

Reactions of O=C(S)[C@]12NS[C@H]1CCO2
  O=C([S-])C1=[NH+]SC1CCO   Ea = 32.7 ± 0.8 kcal/mol, energy change 25.4 ± 0.7 kcal/mol
  [O-]/C(S)=C1\N[S+]=CCCO1   Ea = 49.3 ± 2.1 kcal/mol, energy change 44.1 ± 2.1 kcal/mol  (ring opening)

Reactions of C#C/C(=C(/C)CC)C(C)C
  C=C=C=C(C)CC.C=CC   Ea = 65.6 ± 0.5 kcal/mol, energy change 33.1 ± 0.4 kcal/mol  (loss of propene)
  C=C=C(C(C)C)C1(C)CC1   Ea = 66.0 ± 2.0 kcal/mol, energy change 8.1 ± 0.4 kcal/mol